Computed reactions, easiest found (electronic energies, gas phase; products apart; closed-shell steps only)

COC(=O)OCOC(F)(F)F
→ COC(=O)OCF.O=C(F)F: activation energy 64.8 ± 0.8 kcal/mol   energy change 9.5 ± 0.8 kcal/mol
→ C=O.COC(=O)F.O=C(F)F: activation energy 64.9 ± 0.8 kcal/mol   energy change 29.4 ± 0.8 kcal/mol
→ COCOC(F)(F)F.O=C=O: activation energy 73.6 ± 0.8 kcal/mol   energy change -3.5 ± 0.8 kcal/mol  (loss of carbon dioxide)
→ OC1(OCOC(F)(F)F)CO1: activation energy 93.3 ± 0.8 kcal/mol   energy change 37.2 ± 0.8 kcal/mol
→ C=O.COC(=O)OC(F)(F)F: activation energy 98.6 ± 0.8 kcal/mol   energy change 21.3 ± 0.8 kcal/mol  (loss of formaldehyde)
→ C=O.O=COCOC(F)(F)F: activation energy 99.8 ± 0.8 kcal/mol   energy change 29.7 ± 0.8 kcal/mol  (loss of formaldehyde)
→ C=O.O[C]OCOC(F)(F)F: activation energy 110.2 ± 0.8 kcal/mol   energy change 70.7 ± 0.8 kcal/mol  (loss of formaldehyde)

COC(=O)OCC(C)C
→ C=C(C)C.COC(=O)O: activation energy 52.7 ± 0.4 kcal/mol   energy change 13.4 ± 0.4 kcal/mol
→ C.CC(C)C=O.O=C=O: activation energy 89.6 ± 0.4 kcal/mol   energy change -1.3 ± 0.4 kcal/mol
→ CC1COC(=O)C1.CO: activation energy 90.4 ± 0.4 kcal/mol   energy change 14.6 ± 0.4 kcal/mol  (loss of methanol)
→ C=CC.COC(=O)OC: activation energy 92.8 ± 0.4 kcal/mol   energy change 27.2 ± 0.4 kcal/mol  (loss of propene)
→ COC(=O)CC(C)CO: activation energy 99.2 ± 0.4 kcal/mol   energy change 5.1 ± 0.4 kcal/mol
→ CCC(C)CO.O=C=O: activation energy 105.0 ± 0.4 kcal/mol   energy change -8.5 ± 0.4 kcal/mol  (loss of carbon dioxide)
→ CC(C)C=O.CO[C]O: activation energy 107.2 ± 0.4 kcal/mol   energy change 65.8 ± 0.4 kcal/mol
→ C=O.CC(C)CO[C]O: activation energy 107.6 ± 0.4 kcal/mol   energy change 70.3 ± 0.4 kcal/mol  (loss of formaldehyde)
→ CO[C@@H]1OC[C@@H](C)CO1: activation energy 111.9 ± 0.4 kcal/mol   energy change 25.5 ± 0.4 kcal/mol
→ CO[C@@H]1OC[C@H](C)CO1: activation energy 112.5 ± 0.4 kcal/mol   energy change 23.3 ± 0.4 kcal/mol